Computed activation energies (electronic energies, gas phase; closed-shell steps only)

Reactions of CC[C@@H](ON)[C@@H](C)CF

| product | barrier (kcal/mol) |
|---|---|
| CC/C=C(\C)CF.NO | 64.8 ± 0.6 |

Reactions of C/C=C/[C@@]1([SiH3])C[C@H]1Cl

| product | barrier (kcal/mol) |
|---|---|
| CC=C=C([SiH3])C(C)Cl | 58.6 ± 2.1 |
| C=C/C=C(\[SiH3])C(C)Cl | 83.8 ± 0.6 |

Reactions of CSC(=C=NCO)C(C)C

| product | barrier (kcal/mol) |
|---|---|
| C=O.CSC(C#N)C(C)C | 27.6 ± 0.7 |
| C=S.CC(C)C#CNCO | 49.7 ± 0.7 |
| C=O.CSC(=C=N)C(C)C | 55.3 ± 0.7 |
| CC(C)C#C/N=C\O.CS | 62.7 ± 0.7 |